[1,2] hydrogen shift, calculated (gas phase, no zero-point energy; closed-shell steps only)

(barrier, reaction energy; kJ/mol)
O=C=C1N2C[SiH]12>>O=[C-]C1=[Si]2C[NH+]12  81 ± 2  -17 ± 2
CCS[BH-](C#[N+]C)C=O>>CCSB(C=O)/C=N\C  121 ± 3  0 ± 3
C/C(=N\S)SSPCl>>C/C(=[NH+]\[S-])SSPCl  207 ± 2  18 ± 2
SC1C=CN1>>SC1=[NH+][CH-]C1  218 ± 2  114 ± 2
C=N/C(=C/O)NCOC#CN>>C=N/C(=C/O)NCO[C]C=N  310 ± 4  59 ± 3
CCN(O)C(C)C(=N)Cl>>CC[NH+]([O-])C(C)C(=N)Cl  428 ± 9  66 ± 3